Calculated reaction path (gas phase, electronic energies; ±0.6 kcal/mol)

CN(C)C(N)N=C=N → CN(C)C=N.N#CN

Start (Å)
C 1.1 -0.1 1.1
N 0.4 1.0 0.5
C -0.7 1.4 1.3
C -0.1 0.6 -0.9
N 0.9 0.3 -1.8
N -1.2 -0.4 -0.8
C -1.0 -1.6 -1.0
N -0.9 -2.8 -1.3
H 0.5 -1.0 1.3
H 1.5 0.3 2.0
H 2.0 -0.4 0.5
H -1.4 0.6 1.6
H -0.3 1.8 2.2
H -1.3 2.2 0.8
H -0.7 1.5 -1.2
H 0.6 0.3 -2.7
H 1.3 -0.6 -1.6
H -0.7 -3.5 -0.6

Saddle point (Å), 10 kcal/mol above the start
C 1.1 -0.2 1.1
N 0.3 0.9 0.5
C -0.7 1.4 1.3
C 0.0 0.8 -0.8
N 0.8 0.1 -1.7
N -1.7 -0.4 -0.8
C -1.2 -1.5 -1.0
N -0.5 -2.5 -1.4
H 0.6 -1.1 1.3
H 1.5 0.2 2.0
H 2.0 -0.4 0.4
H -1.4 0.7 1.6
H -0.2 1.8 2.2
H -1.2 2.3 0.8
H -0.6 1.5 -1.2
H 0.5 0.2 -2.7
H 1.0 -0.8 -1.5
H -0.3 -3.2 -0.6

Product (Å), -11 kcal/mol from the start
C 1.1 -0.0 1.1
N 0.4 1.0 0.3
C -0.7 1.7 1.1
C 0.4 0.9 -1.0
N 1.0 0.1 -1.7
N -2.2 -1.3 0.2
C -1.3 -1.9 -0.3
N -0.2 -2.4 -0.9
H 0.4 -0.9 1.4
H 1.5 0.4 2.0
H 1.9 -0.4 0.5
H -1.5 1.0 1.4
H -0.2 2.1 1.9
H -1.1 2.5 0.4
H -0.2 1.7 -1.4
H 0.9 0.3 -2.7
H 0.4 -1.7 -1.3
H -0.5 -3.2 -1.5

Bond lengths, start to saddle to product (Å; atoms in order): C4–N6 1.51, 2.10, 3.63; N5–H17 1.01, 1.02, 1.93; N8–H17 3.16, 2.25, 1.03